Calculated barriers (electronic energies, gas phase; ±0.016 eV)

C=[C:1]=C/C=C(/C)[CH:2](C)O>>C=[CH:1]/C=C\C(C)=[C:2](/C)O
broken C2–H3; formed C1–H3
activation energy 1.12 eV

C=[C:1]=[CH:2]/C=C(/C)C(C)[OH:3]>>C=[CH:1][C@H:2]1C=C(C)[C@H](C)[O:3]1
broken O3–H4; formed C1–H4, C2–O3
activation energy 2.44 eV

C=C=C/C=[C:1](/C)[CH:2](C)[OH:3]>>C=C=C/C=[CH:1]/C.C[CH:2]=[O:3]
broken C1–C2, O3–H4; formed C1–H4
activation energy 3.63 eV